Calculated relative energies of isomers, kcal/mol (electronic energies, gas phase; best shapes found; machine-learned potential, ±0.5 kcal/mol)

CSCC(O)C=C=N < CSCC=C=C(N)O < CSCC(O)C#CN
0.0, 6.8, 13.3

Cc1cccc(C)c1 < C=C1C=CCC(C)=C1 < CC1=C=CC=C(C)C1
0.0, 26.4, 74.5